Computed reactions and their energies (electronic energies, gas phase; relative to the pair in contact; products in contact; machine-learned potential, ±0.5 kcal/mol)

reaction, reaction energy (kcal/mol)
C=C(C)C=[NH2+].N>>CC(C)([NH3+])C=N  -12.1
C=[N+]([O-])[O-].O=CC[SiH3]>>C=[N+]([O-])O.[O-]/C=C\[SiH3]  +4.3